Computed barriers for different R in [R]CC(O)(O)CCl (gas phase, electronic energies; products apart; closed-shell steps only; lowest routes found; ±3 kJ/mol)

R = oxiranyl: OC(O)(CCl)CC1CO1 → CC1CO1.O=C(O)CCl

| R | barrier (kJ/mol) | reaction energy (kJ/mol) |
|---|---|---|
| cyano | 322 | 5 |
| H | 347 | 8 |
| difluoromethyl | 348 | 7 |
| isopropyl | 352 | 10 |
| oxiranyl | 359 | 21 |